Calculated reactions, lowest barriers found (gas phase, electronic energies; relative to separate molecules; products apart, ions in contact; closed-shell steps only; machine-learned potential)

CC1OC12CCC2
* CC1CCCC1=O, Ea = 57.0 ± 2.0 kcal/mol; ΔE -44.0 ± 0.3 kcal/mol
* C=CC1(O)CCC1, Ea = 61.0 ± 0.3 kcal/mol; ΔE -8.0 ± 0.3 kcal/mol
* CC(=O)C1CCC1, Ea = 62.3 ± 2.0 kcal/mol; ΔE -22.7 ± 0.3 kcal/mol
* CC(O)C1=CCC1, Ea = 64.8 ± 0.3 kcal/mol; ΔE -4.9 ± 0.3 kcal/mol
* C1=CCC1.CC=O, Ea = 80.6 ± 0.3 kcal/mol; ΔE 12.0 ± 0.3 kcal/mol


C1=NSC2(CC2)ON1
* N=C[N+]#S1=C([O-])CC1, Ea = 18.7 ± 0.6 kcal/mol; ΔE -30.8 ± 0.6 kcal/mol
* CCC1=S=NC=NO1, Ea = 58.6 ± 0.6 kcal/mol; ΔE -0.5 ± 0.6 kcal/mol


CCN(C)N(C)O
* C/C=[N+](\C)[N-]C.O, Ea = 31.5 ± 0.6 kcal/mol; ΔE 3.7 ± 0.5 kcal/mol
* CCNC.CN=O, Ea = 39.2 ± 0.5 kcal/mol; ΔE 9.7 ± 0.5 kcal/mol
* C=N[NH+](C)CC.[OH-], Ea = 67.8 ± 0.5 kcal/mol; ΔE 22.5 ± 0.5 kcal/mol
* C=C.CNN(C)O, Ea = 73.6 ± 0.5 kcal/mol; ΔE 20.8 ± 0.5 kcal/mol
* C.CCN(C)N=O, Ea = 78.5 ± 2.1 kcal/mol; ΔE -7.0 ± 0.5 kcal/mol


CC1=CC(O)C(C)=C1Cl
* CC1=C(Cl)C(C)=C(O)C1, Ea = 32.4 ± 0.6 kcal/mol; ΔE -5.2 ± 0.6 kcal/mol
* CC1=C(Cl)C(C)C(O)=C1, Ea = 32.7 ± 0.6 kcal/mol; ΔE -3.6 ± 0.6 kcal/mol
* CC1=C(Cl)C(C)(O)C=C1, Ea = 49.1 ± 0.6 kcal/mol; ΔE 0.6 ± 0.6 kcal/mol
* CC1=C(Cl)[C@@H](C)[C@@H]2O[C@H]12, Ea = 69.7 ± 2.1 kcal/mol; ΔE 13.4 ± 0.6 kcal/mol
* C=C1C(Cl)=C(C)CC1O, Ea = 74.0 ± 0.7 kcal/mol; ΔE -0.8 ± 0.6 kcal/mol


CCN[C@@H](C)[C@](C)(O)CNC
* C.CCNC(C)C(=O)CNC, Ea = 85.2 ± 0.8 kcal/mol; ΔE 9.0 ± 0.8 kcal/mol
* CCNC(C)C(C)=O.CNC, Ea = 88.2 ± 0.8 kcal/mol; ΔE 11.3 ± 0.8 kcal/mol


C=CC/C=C\Br.NC=C=C(N)F
* CC(C/C=C\Br)/C(=C/N)C(=N)F, Ea = 21.4 ± 0.8 kcal/mol; ΔE -61.5 ± 0.8 kcal/mol
* C=CCC(CBr)/C(=C/N)C(=N)F, Ea = 21.5 ± 0.9 kcal/mol; ΔE -61.0 ± 0.8 kcal/mol


CCC1=C(O)NN1
* CCC(=N)C(=N)O, Ea = 24.4 ± 0.5 kcal/mol; ΔE -54.6 ± 0.5 kcal/mol
* CCC1=[NH+][N-]C1O, Ea = 48.0 ± 0.5 kcal/mol; ΔE 19.7 ± 0.5 kcal/mol
* CCC(=C=O)NN, Ea = 60.0 ± 0.5 kcal/mol; ΔE -7.6 ± 0.5 kcal/mol
* CCC1NNC1=O, Ea = 60.6 ± 0.5 kcal/mol; ΔE -28.0 ± 0.5 kcal/mol


O=C=C(CF)C1CNO1
* O=C1C(CF)=CC[NH+]1[O-], Ea = 23.4 ± 0.6 kcal/mol; ΔE -11.5 ± 0.6 kcal/mol
* C=N.O=C=C(C=O)CF, Ea = 40.3 ± 2.1 kcal/mol; ΔE -32.7 ± 0.6 kcal/mol
* C1=CON1.OC#CCF, Ea = 70.7 ± 0.6 kcal/mol; ΔE 61.3 ± 0.6 kcal/mol